Loss of hydrogen chloride, calculated barrier and reaction energy (gas phase, electronic energies; products apart; closed-shell steps only; ±0.02 eV)

(barrier, reaction energy; eV)
- CC[C@@H](Cl)[C@H](N)O → C/C=C\C(N)O.Cl: 2.86, 0.96
- C=CSC(C=C)CCl → C=CSC(=C)C=C.Cl: 2.58, 0.57
- C=C(C)C(Cl)(OC)C(=C)C → C=C(C)C1(OC)C=C1C.Cl: 2.67, 1.89
- C[C@@]1(Cl)CO[C@@H](F)C1 → CC1=CC(F)OC1.Cl: 2.26, 0.75
- C=C(C)C#C[C@@](C)(Cl)[C@@H](C)O → C=C(C)C#C/C(C)=C(\C)O.Cl: 2.43, 0.42
- C[C@@H]1O[C@@](C)(Cl)[C@@H]2C[C@H]12 → C=C1O[C@@H](C)[C@H]2C[C@@H]12.Cl: 1.43, 0.97
- CN[C@@H]1C[C@]1(C)Cl → C=C(C)/C=N/C.Cl: 1.17, -0.05
- CN[C@@H]1C[C@]1(C)Cl → CNC1C=C1C.Cl: 3.01, 1.70
- C=CC(CCl)S/C=C/C(C)=O → C=CC(=C)S/C=C/C(C)=O.Cl: 2.73, 0.59
- CC(Cl)N(C)C#CN=O → C=CN(C)C#CN=O.Cl: 1.78, 0.79
- C[C@@]1(ON)C[C@@]1(C)Cl → CC1=CC1(C)ON.Cl: 3.03, 1.62
- C/N=C1\N=N[C@@H]1[C@@](C)(O)Cl → C/N=C1\N=NC1C(C)=O.Cl: 1.65, 0.53
- C/N=C1/COC1Cl → C=NC1=COC1.Cl: 2.17, 1.17
- CCC(Cl)(CC)CCCS → CCC(=CCCS)CC.Cl: 2.07, 0.88
- CC(Cl)/C(P)=C/Cl → C=C/C(P)=C/Cl.Cl: 2.31, 0.74